Calculated start, saddle point and product (electronic energies, gas phase; ±0.5 kcal/mol)

CSC[C@H](C)[C@@H]1CO1 → CSCC(C)C(C)=O

Start (Å)
C -2.8 0.1 1.3
S -1.4 1.1 1.7
C -0.0 -0.0 1.3
C 0.2 -0.3 -0.2
C 1.2 -1.4 -0.4
C 0.7 1.0 -0.8
C 1.7 1.0 -1.9
O 2.1 1.3 -0.6
H -3.7 0.7 1.5
H -2.8 -0.8 1.9
H -2.8 -0.2 0.2
H -0.2 -1.0 1.8
H 0.9 0.4 1.7
H -0.7 -0.5 -0.7
H 1.3 -1.8 -1.4
H 0.9 -2.3 0.2
H 2.2 -1.2 -0.0
H 0.0 1.8 -0.8
H 1.7 1.9 -2.6
H 2.1 0.1 -2.3

Saddle point (Å), 59.2 kcal/mol above the start
C -2.7 0.3 1.1
S -1.2 1.2 1.6
C 0.0 -0.1 1.3
C 0.4 -0.4 -0.1
C 1.3 -1.6 -0.2
C 1.0 0.9 -0.7
C 1.2 0.9 -2.2
O 2.2 1.2 -0.2
H -3.5 1.0 1.2
H -2.8 -0.5 1.8
H -2.7 0.0 0.1
H -0.3 -1.0 1.9
H 0.9 0.3 1.8
H -0.6 -0.5 -0.7
H 1.5 -1.8 -1.3
H 0.8 -2.5 0.2
H 2.2 -1.4 0.3
H 0.4 1.7 -0.5
H 0.4 1.3 -2.8
H 2.2 0.8 -2.6

Product (Å), -29.0 kcal/mol from the start
C -2.5 0.6 1.0
S -1.0 1.3 1.5
C 0.1 -0.1 1.4
C 0.5 -0.5 -0.1
C 1.3 -1.8 -0.1
C 1.3 0.6 -0.7
C 0.7 1.3 -1.9
O 2.4 0.9 -0.2
H -3.3 1.3 1.1
H -2.8 -0.3 1.6
H -2.5 0.3 -0.1
H -0.3 -1.0 1.9
H 1.0 0.1 1.9
H -0.4 -0.6 -0.6
H 1.5 -2.1 -1.1
H 0.7 -2.6 0.4
H 2.2 -1.7 0.4
H -0.2 1.8 -1.6
H 0.5 0.6 -2.7
H 1.4 2.1 -2.2

Changing bonds at start, saddle and product (Å; atoms numbered as listed): C6-H18 1.08, 1.12, 2.12; C7-O8 1.43, 2.32, 2.38; C7-H18 2.18, 2.04, 1.09


C=C(CCl)C(C)=O → CC1(O)C/C1=C\Cl

Start (Å)
C 1.4 0.0 -0.6
C 0.1 -0.4 -0.4
C -0.6 -1.4 -1.2
Cl 0.4 -2.2 -2.4
C -0.7 0.3 0.6
C -0.2 1.4 1.5
O -1.8 -0.1 0.8
H 1.9 0.8 -0.0
H 2.0 -0.4 -1.4
H -1.5 -1.1 -1.6
H -0.9 -2.2 -0.5
H 0.7 1.1 2.0
H -0.9 1.7 2.2
H 0.2 2.2 0.8

Saddle point (Å), 62.5 kcal/mol above the start
C -0.9 -1.0 -0.9
C 0.2 -0.2 -0.7
C 1.4 -0.2 -1.3
Cl 1.6 -1.3 -2.7
C 0.2 0.4 0.6
C -1.0 1.0 1.3
O 1.3 0.4 1.3
H -0.9 -1.9 -1.5
H -1.8 -0.8 -0.3
H 2.0 -0.0 0.8
H 2.2 0.5 -1.2
H -1.1 0.5 2.3
H -1.9 0.9 0.7
H -0.7 2.0 1.5

Product (Å), +34.6 kcal/mol from the start
C -0.6 -1.1 -0.2
C 0.4 -0.1 -0.8
C 1.1 0.3 -1.8
Cl 1.1 -0.5 -3.3
C 0.0 -0.0 0.6
C -0.9 1.1 1.1
O 1.0 -0.3 1.6
H -0.2 -2.1 -0.1
H -1.6 -1.1 -0.5
H 1.7 -0.8 1.2
H 1.8 1.1 -1.7
H -1.3 0.8 2.0
H -1.6 1.3 0.4
H -0.3 2.0 1.3

Bond lengths, start to saddle to product (Å; atoms in order): C3-H10 1.09, 2.19, 3.23; C1-C5 2.47, 2.30, 1.53; O7-H10 2.64, 0.98, 0.96


CC(=O)CCC(=O)CCO → CC1=CCC(O)(CCO)O1

Start (Å)
C 1.6 0.2 2.7
O 1.1 1.4 3.4
C 1.7 0.3 1.2
C 0.4 0.6 0.6
O -0.6 0.7 1.2
C 0.4 0.9 -0.9
C -0.9 0.4 -1.6
C -1.0 -1.1 -1.4
C -2.3 -1.8 -2.0
O -0.1 -1.8 -0.9
H 2.6 -0.0 3.2
H 0.9 -0.7 2.9
H 0.2 1.5 3.1
H 2.1 -0.6 0.8
H 2.4 1.2 1.0
H 1.3 0.4 -1.4
H 0.5 2.0 -1.1
H -0.9 0.6 -2.6
H -1.8 0.8 -1.1
H -2.4 -1.5 -3.0
H -2.2 -2.8 -1.8
H -3.1 -1.4 -1.4

Saddle point (Å), 45.1 kcal/mol above the start
C 1.3 -0.2 2.5
O 0.8 0.8 3.3
C 1.7 0.3 1.1
C 0.5 0.6 0.2
O -0.6 1.1 0.8
C 0.5 1.0 -1.2
C -0.9 0.5 -1.6
C -1.0 -0.8 -1.2
C -2.1 -1.7 -1.6
O -0.1 -1.2 -0.3
H 2.2 -0.6 3.0
H 0.6 -1.0 2.4
H -0.0 1.1 2.8
H 2.3 -0.4 0.5
H 2.3 1.2 1.2
H 1.3 0.5 -1.7
H 0.7 2.1 -1.3
H -1.4 0.9 -2.5
H -1.2 1.0 -0.3
H -2.4 -1.5 -2.6
H -1.7 -2.8 -1.5
H -2.9 -1.6 -1.0

Product (Å), +8.4 kcal/mol from the start
C 1.3 -0.4 2.3
O 0.9 0.6 3.3
C 1.6 0.2 0.9
C 0.3 0.5 0.2
O -0.5 1.3 1.0
C 0.5 1.1 -1.2
C -0.6 0.4 -2.0
C -1.0 -0.6 -1.3
C -2.0 -1.7 -1.6
O -0.4 -0.7 -0.0
H 2.3 -0.8 2.7
H 0.6 -1.2 2.3
H 0.1 1.0 2.9
H 2.1 -0.5 0.3
H 2.1 1.1 1.0
H 1.5 0.9 -1.6
H 0.4 2.2 -1.2
H -0.9 0.6 -3.0
H -1.3 1.5 0.5
H -2.5 -1.5 -2.6
H -1.6 -2.7 -1.5
H -2.8 -1.7 -0.8

Bond lengths, start to saddle to product (Å; atoms in order): C7-H19 1.09, 1.48, 2.85; C4-O10 2.89, 1.98, 1.44; O5-H19 2.56, 1.22, 0.96